Easiest reactions found, calculated (gas phase, electronic energies; reactants and products apart; machine-learned potential)

**OC12CCN1BS2**

| product | reaction energy (kJ/mol) | barrier (kJ/mol) | kind |
|---|---|---|---|
| O=C1CCN1BS | -144 ± 2 | 81 ± 2 |  |
| OC1=[N+](B[S-])CC1 | -9 ± 2 | 102 ± 2 | ring opening |
| B=NCCC(O)=S | -14 ± 2 | 135 ± 2 |  |
| O=C1CCNBS1 | -198 ± 2 | 188 ± 2 |  |
| OBN1CCC1=S | -180 ± 2 | 212 ± 2 |  |

**BC.COCc1ccccn1**

| product | reaction energy (kJ/mol) | barrier (kJ/mol) | kind |
|---|---|---|---|
| CBC1C=CCN=C1COC | -13 ± 3 | 128 ± 3 | addition |
| CBC1C=CCC(COC)=N1 | -10 ± 3 | 151 ± 3 | addition |

**NCc1ccccn1.c1ccoc1**

| product | reaction energy (kJ/mol) | barrier (kJ/mol) | kind |
|---|---|---|---|
| NCC1=N[C@@H]2C=C[C@H]1[C@@H]1C=CO[C@@H]12 | +28 ± 4 | 148 ± 4 | [4+2] cycloaddition |
| NC[C@@]12C=C[C@@H](C=N1)[C@H]1C=CO[C@H]12 | +39 ± 4 | 155 ± 4 | [4+2] cycloaddition |
| NCC1=C[C@@H]2[C@H](C=N1)[C@@H]1C=C[C@H]2O1 | +80 ± 4 | 169 ± 4 | [4+2] cycloaddition |
| NC[C@@H]1C=C[C@@H](c2ccco2)C=N1 | +33 ± 4 | 236 ± 5 | addition |
| NCC1=NCC=CC1c1ccoc1 | +32 ± 4 | 254 ± 4 | addition |
| NCC1=CC(c2ccco2)C=CN1 | +9 ± 4 | 266 ± 4 | addition |

**CC[C@@]1(C)C[C@H]1N=C=O**

| product | reaction energy (kJ/mol) | barrier (kJ/mol) | kind |
|---|---|---|---|
| C/C=C(\C)C/C=N\C=O | +39 ± 3 | 197 ± 3 |  |
| C/C=C(/C)C/C=N\C=O | +40 ± 3 | 199 ± 3 |  |
| C=CC(C)(CC)OC#N | +68 ± 3 | 265 ± 3 |  |
| CCC1(C)CC=NC1=O | -63 ± 3 | 265 ± 3 | [1,3] shift of a group |
| C=C(CC)C/C=N\C=O | +45 ± 3 | 266 ± 3 |  |
| CC/C(C)=C\C=N/C=O | +27 ± 3 | 274 ± 9 |  |
| C=C(CC)C/C=N/C=O | +44 ± 3 | 288 ± 3 |  |
| CCC1(C)C=C1.N#CO | +286 ± 3 | 326 ± 3 |  |
| C[C@@H]1C(O)=N[C@@H]2C[C@]12C | -5 ± 3 | 342 ± 3 |  |
| CCC1(C)C=C1.N=C=O | +183 ± 3 | 392 ± 3 | loss of isocyanic acid |